Calculated reactions, lowest barriers found (gas phase, no zero-point energy; reactants and products apart; ±1.8 kJ/mol)

C=CO.Cl[SiH2]Br

| product | reaction energy (kJ/mol) | barrier (kJ/mol) | kind |
|---|---|---|---|
| Br.C=CO[SiH2]Cl | -4 | 74 |  |
| C=CO[SiH2]Br.Cl | 2 | 94 |  |
| C=CO[SiH](Cl)Br.[H][H] | -85 | 154 |  |
| OCC[SiH](Cl)Br | -132 | 181 | addition |